CC(Cl)c1ccncc1 with 5 partners: lowest computed barriers found (gas phase, no zero-point energy; relative to separate molecules; machine-learned potential, ±0.04 eV)

| partner | products | barrier (eV) | reaction energy (eV) |
|---|---|---|---|
| hydrogen cyanide | C[C@H](Cl)C1=C[C@@H]2C=N[C@H]1C=N2 | 1.76 | +0.61 |
| diazomethane | C[C@H](Cl)C1=CC=N[C@H]2CN=N[C@@H]12 | 0.99 | -0.37 |
| methylborane | CB[C@H]1C=NC=C[C@@H]1[C@H](C)Cl | 0.77 | -0.05 |
| methyl vinyl ether | CO[C@H](C)[C@@H]1C=NC=C/C1=C(\C)Cl | 1.85 | +0.22 |
| ozone | C[C@H](Cl)[C@@]12C=CN=C[C@@H]1OOO2 | 0.66 | -1.00 |